[R]C=COCC(=C)CN ([3,3] sigmatropic shift): calculated barriers against R (electronic energies, gas phase; lowest routes found; ±0.6 kcal/mol)

R = carboxymethyl: C=C(CN)CO/C=C/CC(=O)O → C=C(CN)CC(C=O)CC(=O)O

| R | barrier (kcal/mol) | reaction energy (kcal/mol) |
|---|---|---|
| hydroxy | 31.9 | -23.9 |
| propargyl | 33.0 | -17.6 |
| carboxymethyl | 35.0 | -17.7 |
| H | 33.1 | -17.6 |
| bromo | 33.8 | -19.5 |